Calculated relative energies of isomers, kcal/mol (gas phase, no zero-point energy; best shapes found; ±0.6 kcal/mol)

| isomer | energy |
|---|---|
| CCCC(=N)N(N)C=C(C)C | 0 |
| CC(C)=CN(N)[C@@]1(N)C[C@@H]1C | 21 |
| CC(C)=[C-]N([NH3+])[C@@]1(N)C[C@@H]1C | 91 |

---

| isomer | energy |
|---|---|
| NC(N)=[NH+]C([O-])=C=C(Cl)Br | 0 |
| NC1(N)NC(=C=C(Cl)Br)O1 | 17 |
| [NH-]C(=C=C(Cl)Br)OC(N)=[NH2+] | 21 |

---

| isomer | energy |
|---|---|
| CCC(CC)/C(C)=N/CN | 0 |
| CCC(CC)=C(C)NCN | 4 |
| C=C([N-]C[NH3+])C(CC)CC | 42 |

---

| isomer | energy |
|---|---|
| CC1=C2COCC2=NC1 | 0 |
| CC1C=NC2=C1COC2 | 6 |
| C=C1CNC2=C1COC2 | 9 |

---

| isomer | energy |
|---|---|
| BSC(C)CC(C)=O | 0 |
| BSCCCC(C)=O | 1 |
| [BH3-][S+]1CC1CC(C)=O | 32 |
| [BH3-][SH+]C(=C)CC(C)=O | 42 |

---

| isomer | energy |
|---|---|
| CNC(C)/N=C/N | 0 |
| CNC(C)NC=N | 0 |
| C/C=N/C(N)NC | 7 |
| C[C@@H]1N[C@H](N)N1C | 14 |

---

| isomer | energy |
|---|---|
| C=CC(=S)OC(C)Br | 0 |
| C=C=C(S)OC(C)Br | 29 |
| CC1=C(OC(C)Br)S1 | 41 |

---

| isomer | energy |
|---|---|
| CO[C@@H]1COC(=O)[C@H]1N | 0 |
| N[C@@H]1C(=O)CO[C@@H]1CO | 6 |
| NC(/C=C\O)C(=O)CO | 9 |
| N[C@H]1[C@H]2CO[C@]1(O)CO2 | 12 |
| NC(/C=C/O)C(=O)CO | 14 |
| OC[C@H]1OC[C@@]2(O)N[C@@H]12 | 26 |

---

| isomer | energy |
|---|---|
| COCC(CS)CC(C)=O | 0 |
| COCCCC(C)(O)C=S | 12 |
| COC[C@@H]1C[C@](C)(O)[C@@H]1S | 13 |

---

| isomer | energy |
|---|---|
| CC(=O)C(O)C=O | 0 |
| CC(O)C(=O)C=O | 6 |
| C=CC(O)(O)C=O | 11 |
| C[C@@H]1O[C@@]1(O)C=O | 18 |
| CCOC(O)=C=O | 40 |